Isomers, calculated energies in kcal/mol (gas phase, electronic energies; best shapes found; machine-learned potential, ±0.5 kcal/mol)

isomer,energy
O=C1NCOCO1,0.0
N=COCOC=O,11.5
O=CN1COCO1,51.8
C1OCN2OC2O1,69.2

isomer,energy
N=CCC(=N)/C=C/Cl,0.0
N=CCC(N)=C=CCl,15.1
C#CC(N)(Cl)CC=N,19.0
N[C@H]1C[C@@]1(N)C#CCl,36.5

isomer,energy
CCCN[SiH](C)CC,0.0
CCN([SiH2]C)C(C)C,13.9
CCCN(CC)[SiH2]C,14.6

isomer,energy
CCOC(=O)NC,0.0
CCO/C(O)=N\C,21.3
CCOC(=N)OC,24.3
CN[C@]1(O)O[C@@H]1C,39.1